Isomers, calculated energies in kJ/mol (gas phase, no zero-point energy; best shapes found; ±3 kJ/mol)

NSC1=C(O)COC1 < COCC(=C=O)SN < C=C(O)/C(C[O-])=[S+]/N
0, 55, 253

CCC(=S)C(N)OC=O < CC/C(=C/N)SOC=O < C=CC(=S)C(N)OCO < C/C=C1/SOCOC1N < C=C/C(=C/N)SOCO < C/C=C(\C=N)SOCO
0, 33, 105, 118, 125, 134

CSBCCN(C)C < CS[BH2-]CC=[N+](C)C < CN(C)CC1[BH2-][S+]1C
0, 78, 97

C[C@@]12S[C@@H]1CC[C@H]2C(=O)O < C=C1[C@H](C(=O)O)CC[C@H]1S < O=C1OC[C@H]2[C@H]1CC[C@H]2S < C=CC(S)/C(C)=C\C(=O)O < O[C@H]1OCC2=C1CC[C@H]2S < OC1(O)CC2=C(S)CCC21
0, 40, 58, 98, 127, 192